Computed reactions, easiest found (gas phase, electronic energies; products apart; from a machine-learned potential, ±3 kJ/mol)

Reactant: C#CBC(O)(CC)OC
Product: C#C[BH2-]C(=[OH+])CC.C=O
Barrier: 152 kJ/mol
Reaction energy: 91 kJ/mol

Reactant: C#CBC(O)(CC)OC
Product: C#C[BH-]([OH+]C)C(=O)CC
Barrier: 190 kJ/mol
Reaction energy: -86 kJ/mol